Computed reactions, easiest found (gas phase, electronic energies; products apart; closed-shell steps only)

Start: CCC(=C=S)CCCl
  C=C.SC#CCCCl   barrier 57.4 ± 0.6 kcal/mol; energy change 40.2 ± 0.6 kcal/mol  (loss of ethylene)
  C=CCl.CCC#CS   barrier 60.8 ± 0.6 kcal/mol; energy change 38.8 ± 0.6 kcal/mol
  C=CC(=C=S)CC.Cl   barrier 61.0 ± 0.6 kcal/mol; energy change 14.5 ± 0.6 kcal/mol  (loss of hydrogen chloride)
Start: [BH3-]N(C#[S+])CS(C)=O
  BN(C=S)CS(C)=O   barrier 11.0 ± 0.6 kcal/mol; energy change -36.7 ± 0.6 kcal/mol  ([1,3] hydrogen shift)
  [BH3-]N(C#[S+])[CH-][S+](C)O   barrier 48.1 ± 0.6 kcal/mol; energy change 26.1 ± 0.6 kcal/mol  ([1,3] hydrogen shift)
  [BH3-]N(C#[S+])C[S+]([CH2-])O   barrier 51.3 ± 0.6 kcal/mol; energy change 28.0 ± 0.6 kcal/mol  ([1,3] hydrogen shift)
  CS(C)=O.[BH2-]=NC#[S+]   barrier 61.9 ± 2.1 kcal/mol; energy change -29.8 ± 0.6 kcal/mol
Start: CC[C@@]1(O)C=NNC[C@@H]1F
  CCC1(O)C=CNN=C1.F   barrier 55.2 ± 0.7 kcal/mol; energy change 4.6 ± 0.7 kcal/mol  (loss of hydrogen fluoride)
  C=C.OC1=CNNCC1F   barrier 71.3 ± 0.7 kcal/mol; energy change 37.1 ± 0.7 kcal/mol  (loss of ethylene)
  C/C=C1\C=NNCC1F.O   barrier 73.3 ± 0.7 kcal/mol; energy change 9.7 ± 0.7 kcal/mol  (loss of water)
  CC[C@@]1(O)[C]NNC[C@@H]1F   barrier 81.8 ± 0.7 kcal/mol; energy change 42.1 ± 0.7 kcal/mol  ([1,2] hydrogen shift)
  CC.O=C1C=NNCC1F   barrier 92.7 ± 0.7 kcal/mol; energy change 14.3 ± 0.7 kcal/mol  (loss of ethane)
Start: O=CC/C=C(/F)CSCBr
  O[C@@H]1C[C@@H]1/C(F)=C\SCBr   barrier 43.0 ± 0.7 kcal/mol; energy change 18.2 ± 0.7 kcal/mol
  O[C@@H]1C[C@@H]1/C(F)=C/SCBr   barrier 43.4 ± 0.7 kcal/mol; energy change 19.9 ± 0.7 kcal/mol
  C=C(F)CCC=O.S=CBr   barrier 44.0 ± 0.7 kcal/mol; energy change 22.8 ± 0.7 kcal/mol
  FC1(CSCBr)C=CCO1   barrier 72.5 ± 2.1 kcal/mol; energy change -5.5 ± 0.7 kcal/mol
  C=C/C(F)=C/SCBr.C=O   barrier 72.9 ± 0.7 kcal/mol; energy change 30.4 ± 0.7 kcal/mol  (loss of formaldehyde)
  F.O=CCC#CCSCBr   barrier 81.9 ± 0.7 kcal/mol; energy change 29.4 ± 0.7 kcal/mol  (loss of hydrogen fluoride)
  O[C@@H]1CC=C(F)[C@@H]1SCBr   barrier 85.2 ± 0.7 kcal/mol; energy change -3.4 ± 0.7 kcal/mol